Computed reactions, easiest found (electronic energies, gas phase; ±2 kJ/mol)

reactant: O=C(O)C1CNCO1
product: C=NCC(O)C(=O)O
reaction energy: 28 kJ/mol
barrier: 228 kJ/mol

reactant: O=C(O)C1CNCO1
product: OC1(O)C2CN1CO2
reaction energy: 165 kJ/mol
barrier: 317 kJ/mol

reactant: O=C(O)C1CNCO1
product: O=C1OCNCC1O
reaction energy: 2 kJ/mol
barrier: 398 kJ/mol

reactant: O=C(O)C1CNCO1
product: C=NCOCC(=O)O
reaction energy: 71 kJ/mol
barrier: 421 kJ/mol